Calculated reactions (gas phase, electronic energies; closed-shell steps only)

reactant: CO[C@@]1(C)CC[C@@H]1N
product: C=C1CCC1N.CO
barrier: 305 ± 2 kJ/mol

reactant: CO[C@@]1(C)CC[C@@H]1N
product: C=C(CC[CH-][NH3+])OC
barrier: 325 ± 2 kJ/mol

reactant: CO[C@@]1(C)CC[C@@H]1N
product: COC(C)CCC=N
barrier: 368 ± 2 kJ/mol

reactant: CO[C@@]1(C)CC[C@@H]1N
product: CCC(C)(C=N)OC
barrier: 387 ± 2 kJ/mol

* * *

reactant: BC(=C)C(=C)C(=C)C=C=O
product: B[C@@]12C[C@@H](C(=C)C1=C)C2=O
barrier: 120 ± 3 kJ/mol

reactant: BC(=C)C(=C)C(=C)C=C=O
product: BC1=C2CC(=O)C=C2CC1
barrier: 148 ± 3 kJ/mol

reactant: BC(=C)C(=C)C(=C)C=C=O
product: [O+]#C/C=C1/C[BH2-]C2=C1CC2
barrier: 206 ± 3 kJ/mol

reactant: BC(=C)C(=C)C(=C)C=C=O
product: C=C1BCC(C=C=O)=C1C
barrier: 237 ± 3 kJ/mol

reactant: BC(=C)C(=C)C(=C)C=C=O
product: C=C1BC(=O)C=C(C)C1=C
barrier: 254 ± 3 kJ/mol

* * *

reactant: CCC#CC1(C)CC(CO)=N1
product: C=C(CO)/N=C(\C)C#CCC
barrier: 149 ± 3 kJ/mol

reactant: CCC#CC1(C)CC(CO)=N1
product: CC/C=C1/N2/C(=C\O)CC12C
barrier: 247 ± 3 kJ/mol

reactant: CCC#CC1(C)CC(CO)=N1
product: C.CCC#CC1=NC(CO)=C1
barrier: 405 ± 9 kJ/mol

reactant: CCC#CC1(C)CC(CO)=N1
product: C=O.CCC#CC1(C)CC=N1
barrier: 424 ± 3 kJ/mol